Loss of hydrogen fluoride, calculated reaction energy (gas phase, no zero-point energy; products apart; closed-shell steps only)

(reaction energy; kJ/mol)
- O[C]CF → C=C=O.F: -174 ± 1
- CCC1(F)OCCC1=C=O → C/C=C1/OCCC1=C=O.F: 80 ± 3
- O[C]CCF → C=C[C]O.F: 21 ± 2
- CC[SiH2]C(C)C(=O)F → CC[SiH2]C(C)=C=O.F: 106 ± 2
- CC[C@H](C)[C@](C)(F)C(C)=S → C=C(C(C)=S)C(C)CC.F: 56 ± 3
- C/C=C1/[C@@H](N)CC[C@H]1F → C/C=C1\C=CCC1N.F: 42 ± 3
- C=CC/C=C\C(=O)F → C=C/C=C\C=C=O.F: 100 ± 2
- CC(O)C1=C(C(F)F)C1 → C/C(O)=C1/C/C1=C\F.F: 28 ± 3
- COC(OC)C(=S)CF → C=C1SC1(OC)OC.F: 71 ± 3
- NC[C@H](O)C[C@H](O)CF → F.NCC(O)CCC=O: 25 ± 3